Isomers by computed energy, kcal/mol (gas phase, electronic energies; best shapes found; ±0.6 kcal/mol)

CC(=O)/N=C/CCO  0.0
CC(=O)NC1CCO1  3.1
C=C(O)NC1CCO1  25.9

CC1=C(C)C(O)CSC1  0.0
CSC/C(C)=C(/C)C=O  9.4
C/C(C=S)=C(\C)C(C)O  15.8